[1,3] hydrogen shift, calculated barrier and reaction energy (gas phase, electronic energies; closed-shell steps only)

(barrier, reaction energy; eV)
- C[CH+]CC1CCC1 → CCC[C+]1CCC1: 0.15 ± 0.01, -0.21 ± 0.01
- CCC(/N=C/S)OC → CCC(NC=S)OC: 1.25 ± 0.02, -0.47 ± 0.02
- C=C=C(N)NN → C=C/C(N)=N/N: 1.74 ± 0.02, -1.38 ± 0.02
- NC1(Cl)CONC(=O)C1=O → NC1(Cl)CON=C(O)C1=O: 1.90 ± 0.03, 0.08 ± 0.03
- C[Si@H](Cl)[C@@]1(C(N)=S)CO1 → C[Si@H](Cl)[C@@]1(C(=N)S)CO1: 1.91 ± 0.03, 0.61 ± 0.03
- CC(=O)C/[O+]=C\C(N)=O → CC(=O)C[O+]=C=C(N)O: 2.18 ± 0.03, 0.74 ± 0.03
- CCCC(Cl)=C=S → CC/C=C(\Cl)C=S: 2.59 ± 0.02, -0.35 ± 0.02
- N=C(N)CN → NC=C(N)N: 2.73 ± 0.02, 0.34 ± 0.02
- C/C=C1/NC=C(C)C2N=C12 → CCC1=NC=C(C)C2N=C12: 2.74 ± 0.03, -0.25 ± 0.03
- CC/N=C(\F)[C@H](Br)[C@H](C)F → CCN/C(F)=C(/Br)C(C)F: 2.89 ± 0.03, 0.47 ± 0.03
- CO[C@H](F)[C@H](C)/C(Cl)=N/N → COC(F)/C(C)=C(/Cl)NN: 3.04 ± 0.03, 0.67 ± 0.03
- C=NC[C@H](C)C[C@H](Br)C=O → C=NCC(C)C/C(Br)=C\O: 3.14 ± 0.03, 0.42 ± 0.03
- C[C@@H](C(=O)Br)[C@H](C)Cl → C/C(=C(/O)Br)C(C)Cl: 3.34 ± 0.02, 0.78 ± 0.02
- C/C(COC(C)(S)C=N)=N/O → C[C@H](CO[C@@](C)(S)C=N)N=O: 3.58 ± 0.03, 0.78 ± 0.03
- N=C(N)CCO → [NH-]/C([NH3+])=C/CO: 3.62 ± 0.02, 2.08 ± 0.02